Substituent effects on [R]C#N with phenol ([4+2] cycloaddition), computed (electronic energies, gas phase; relative to separate molecules; lowest routes found; ±0.8 kcal/mol)

R = methylthio: CSC#N.Oc1ccccc1 → CSC1=N[C@H]2C=C[C@]1(O)C=C2

| R | barrier relative to R = H (kcal/mol) | reaction energy (kcal/mol) |
|---|---|---|
| acetyl | -8.6 | 17.7 |
| hydroxy | -7.6 | 10.1 |
| chloro | -4.6 | 16.6 |
| methoxymethyl | -0.8 | 23.2 |
| H | 0.0 | 27.5 |
| ethyl | 1.9 | 28.7 |
| methylthio | 2.2 | 20.8 |
| methyl | 2.5 | 29.1 |
(R = H: 47.2 kcal/mol)